Calculated reactions, lowest barriers found (electronic energies, gas phase; reactants and products apart)

**C=C(C)c1cnon1.N#CP1CCN1**

| product | barrier (eV) | reaction energy (eV) |
|---|---|---|
| C=C(C/N=C/P1CCN1)c1cnon1 | 1.93 ± 0.04 | 0.31 ± 0.04 |


**C#CNCO**

| product | barrier (eV) | reaction energy (eV) |
|---|---|---|
| C=C=N.C=O | 1.63 ± 0.02 | 0.17 ± 0.02 |
| C#CN.C=O | 2.23 ± 0.02 | 0.78 ± 0.02 |
| C#CN=C.O | 2.48 ± 0.02 | 0.63 ± 0.02 |
| C#CNC=O.[H][H] | 3.73 ± 0.02 | 0.66 ± 0.02 |


**N/C=C(/O)OC(=O)S**

| product | barrier (eV) | reaction energy (eV) |
|---|---|---|
| NC=C=O.O=C(O)S | 1.09 ± 0.02 | 0.67 ± 0.02 |
| N/C=C(/O)OC(O)=S | 1.71 ± 0.02 | 0.24 ± 0.02 |
| NC=C(O)O.O=C=S | 1.77 ± 0.02 | -0.34 ± 0.02 |